Partners for N=Cc1ccc(F)cc1: lowest computed barriers found (gas phase, no zero-point energy; relative to separate molecules; from a machine-learned potential, ±0.04 eV)

formaldehyde oxide: Fc1ccc(C2NCOO2)cc1, barrier -0.20 eV, ΔE -2.44 eV
formic acid: NC(OC=O)c1ccc(F)cc1, barrier 0.35 eV, ΔE -0.56 eV
hydrogen chloride: N/C=C1/C=CC(F)=CC1Cl, barrier 0.47 eV, ΔE 0.39 eV
nitrone: CN1CNC(c2ccc(F)cc2)O1, barrier 0.58 eV, ΔE -0.92 eV
dimethylborane: CB(C)C1C=C(F)C=C/C1=C/N, barrier 1.50 eV, ΔE -0.15 eV
1,3-butadiene: C=C[C@H]1C[C@@H]2C=C(F)[C@H]1C=C2C=N, barrier 1.57 eV, ΔE 0.22 eV
1-methoxybutadiene: CO/C=C/[C@H]1C[C@H]2C=C(F)[C@@H]1C=C2C=N, barrier 1.58 eV, ΔE 0.22 eV
isoprene: C=C(C)[C@H]1C[C@@H]2C=C(F)[C@H]1C=C2C=N, barrier 1.59 eV, ΔE 0.18 eV